Easiest reactions found, calculated (gas phase, electronic energies; products apart; closed-shell steps only)

CO/C=N/CNC(C)=O
→ C=NC(OC)OC(C)=N: barrier 46.1 ± 0.6 kcal/mol, ΔE = 24.6 ± 0.6 kcal/mol  ([3,3] sigmatropic shift)
→ C.CO/C=N/CN=C=O: barrier 89.5 ± 0.6 kcal/mol, ΔE = 17.1 ± 0.6 kcal/mol  (loss of methane)

* * *

Cc1ccc(C/N=C\C2CC2)cc1
→ CC/C=C\N=C/c1ccc(C)cc1: barrier 55.0 ± 2.2 kcal/mol, ΔE = -11.1 ± 0.9 kcal/mol